Easiest reactions found, calculated (electronic energies, gas phase; products apart; closed-shell steps only; from a machine-learned potential)

From CC1C[SiH2]CCN1

| product | reaction energy (kJ/mol) | barrier (kJ/mol) |
|---|---|---|
| CC1[CH-][SiH2]CC[NH2+]1 | 235 ± 2 | 265 ± 2 |
| C=C.CC1C[SiH2]N1 | 110 ± 2 | 281 ± 2 |
| C=CC[SiH2]CCN | 66 ± 2 | 304 ± 2 |
| C=NC(C)C[SiH2]C | 52 ± 2 | 328 ± 9 |
| C/C=N/CC[SiH2]C | 37 ± 2 | 328 ± 9 |

From C=CC1=NOCC1Cl

| product | reaction energy (kJ/mol) | barrier (kJ/mol) |
|---|---|---|
| C=Cc1ccon1.Cl | -13 ± 2 | 208 ± 2 |
| ClC1CON2CC=C12 | 164 ± 2 | 219 ± 2 |
| C=CC1=C(Cl)C[OH+][N-]1 | 261 ± 2 | 317 ± 2 |
| C=C/C(N=O)=C(/C)Cl | 114 ± 2 | 335 ± 2 |
| C=C=C1NOCC1Cl | 141 ± 2 | 361 ± 2 |
| C=CC(N=O)C(=C)Cl | 136 ± 2 | 375 ± 2 |

From CCSC(SC(=N)Cl)C(F)=S

| product | reaction energy (kJ/mol) | barrier (kJ/mol) |
|---|---|---|
| CCS/C=C(/F)SNC(=S)Cl | 44 ± 3 | 150 ± 3 |
| CCS/C(SC(=N)Cl)=C(\F)S | 28 ± 3 | 261 ± 3 |
| CCSC(=C=S)SC(=N)Cl.F | 63 ± 3 | 273 ± 3 |
| CCSC(S)C(F)=S.N#CCl | 94 ± 3 | 291 ± 3 |

From C[C@H](O[SiH3])[C@@](N)(C[SiH3])N=O

| product | reaction energy (kJ/mol) | barrier (kJ/mol) |
|---|---|---|
| C[C@@H]1O[SiH2]ON[C@]1(N)C[SiH3] | -214 ± 3 | 143 ± 3 |
| C=CO[SiH3].N/C(C[SiH3])=N\O | 6 ± 3 | 158 ± 3 |
| C[C@@H]1O[SiH2]N[C@]1(C[SiH3])N=O.[H][H] | -7 ± 3 | 214 ± 3 |
| C=CC(N)(C[SiH3])N=O.O[SiH3] | 69 ± 3 | 279 ± 3 |